[3,3] sigmatropic shift: 12 computed examples (gas phase, electronic energies; closed-shell steps only)

barrier, reaction energy in kcal/mol
C=CSOC(=C=O)C(=C)CC → C=C(CC)C(=O)C(=O)CC=S: 8.2 ± 0.8, -38.3 ± 0.8
CC/C=C1\C(=S)C1(C)N=S → CCC1SN=C(C)C1=C=S: 2.5 ± 2.1, -63.5 ± 2.1
C=CC(O)C(C)=C=O → CC#COC/C=C/O: 50.4 ± 0.4, 33.7 ± 0.3
C#CC1CNC(=N)C1 → C=C1NC=C=CCN1: 58.9 ± 0.6, 29.1 ± 0.6
CC#CSC(O)C#CCC → CCC(=C=CO)C(C)=C=S: 21.5 ± 0.7, -18.6 ± 0.7
C=C(N)C1(C)NC1=O → CC1=C(N)COC1=N: 36.2 ± 2.1, -31.2 ± 0.6
CC1(SC(=O)F)C=C1 → CC1=CC1OC(F)=S: 25.6 ± 0.6, 10.4 ± 0.6
CN1CC(=S)OC(=C=C=O)S1 → CN1CC(=O)SC(=O)C#CS1: 46.8 ± 0.8, 1.3 ± 0.8
N=C1CC=C(O)SC1S → OC(=S)C1C/C(=C/S)N1: 60.2 ± 2.1, 12.6 ± 0.6
C=NSCC(=C)O → C=C(O)CCN=S: 27.1 ± 0.5, 16.5 ± 2.1
C#C[C@@]1(O)C(=O)C(=C)[C@H]1O → O=C=C1CC=C=C(O)C1O: 48.3 ± 0.4, -1.7 ± 0.4
C=CC(C)(O)C(=O)C#N → C/C(O)=C/CN=C=C=O: 48.0 ± 0.6, 39.9 ± 0.6